Isomers, calculated energies in kJ/mol (electronic energies, gas phase; best shapes found; from a machine-learned potential, ±1.8 kJ/mol)

O=COC1CN1 < O=C1CNOC1 < O=CC/C=[NH+]\[O-] < C1NO[C@H]2O[C@@H]12 < O=CC1CNO1 < [CH]ONCC=O < ONCC1[C]O1
0, 88, 117, 160, 188, 362, 375